Isomers by computed energy, eV (gas phase, electronic energies; best shapes found; ±0.02 eV)

CC[C@H](C)[C@@H]1[C@H](O)SC1(C)C  0.00
CCC(C)/C(=C/O)C(C)(C)S  0.29
CCCC/C(=C/O)C(C)(C)S  0.39
CC/C(C)=C(\CO)C(C)(C)S  0.58

C[C@]1(N)N=CCC2=CCS[C@@H]21  0.00
C=CC1=C(S)C(C)(N)N=CC1  0.51
C/C=C1/CC=NC(C)(N)C1=S  0.73

CC(=O)C(Cl)C=O  0.00
CC(Cl)C(=O)C=O  0.08
C=CC(O)(Cl)C=O  0.39
C[C@H]1O[C@]1(Cl)C=O  0.94

[NH2+]=C1[BH2-]CCN=C1O  0.00
CC1[BH2-]C(=[NH2+])C(O)=N1  0.07
B/C(N)=C(O)\N=C/C  0.50
BC(N)/C(O)=N\C=C  0.94